Calculated start, saddle point and product (gas phase, electronic energies; ±0.5 kcal/mol)

OC(=[OH+])Cc1ccco1 → O=C(O)CC1=[O+]C=CC1 ([1,5] hydrogen shift)

16
reactant, positions in Å
C 0.7 0.5 -1.0
C 1.6 1.2 -0.0
O 2.7 1.8 -0.3
O 1.2 1.3 1.2
C -0.3 -0.3 -0.3
C -1.6 0.0 0.2
C -2.0 -1.2 0.8
C -1.1 -2.1 0.6
O -0.0 -1.6 -0.0
H 1.4 -0.1 -1.6
H 0.3 1.3 -1.7
H 2.9 1.7 -1.3
H 0.4 0.9 1.3
H -2.1 1.0 0.1
H -3.0 -1.3 1.3
H -1.0 -3.1 0.9

16
transition state, 14.0 kcal/mol above the reactant
C 0.8 0.5 -1.1
C 1.4 1.3 0.0
O 2.5 1.9 -0.2
O 0.9 1.4 1.1
C -0.3 -0.4 -0.5
C -1.3 0.1 0.4
C -1.8 -1.1 1.0
C -1.0 -2.1 0.6
O -0.1 -1.6 -0.3
H 1.5 -0.2 -1.6
H 0.4 1.2 -1.8
H 2.9 1.7 -1.1
H -0.3 0.7 1.0
H -1.9 1.0 0.2
H -2.7 -1.2 1.7
H -1.0 -3.2 0.8

16
product, 7.7 kcal/mol relative to the reactant
C 0.9 0.5 -1.0
C 1.6 1.4 0.0
O 2.7 1.9 -0.5
O 1.2 1.6 1.1
C -0.2 -0.3 -0.3
C -1.3 0.1 0.5
C -1.9 -1.1 1.0
C -1.1 -2.1 0.5
O -0.0 -1.6 -0.2
H 1.5 -0.2 -1.5
H 0.4 1.1 -1.7
H 2.9 1.7 -1.4
H -0.9 0.8 1.3
H -2.0 0.8 -0.0
H -2.8 -1.3 1.6
H -1.1 -3.2 0.6

Bond lengths, start to saddle to product (Å; atoms in order): O4-H13 0.99, 1.42, 2.29; C6-H13 2.40, 1.31, 1.10


BC1(CC)CCCO1 → CCC12[BH2-][O+]1CCC2 (ring closure (ring of 3))

21
reactant, positions in Å
B -1.2 -1.1 0.8
C -0.2 -0.1 0.2
C -0.6 1.4 0.4
C -0.3 1.8 1.9
C -0.5 -0.5 -1.3
C 0.9 -0.8 -1.8
C 1.7 -1.2 -0.5
O 1.2 -0.2 0.5
H -2.4 -0.9 0.9
H -0.8 -2.2 1.1
H -1.6 1.5 0.2
H 0.0 2.0 -0.3
H 0.8 1.7 2.1
H -0.9 1.3 2.6
H -0.5 2.9 2.0
H -1.0 0.2 -1.8
H -1.1 -1.5 -1.3
H 1.0 -1.6 -2.5
H 1.4 0.0 -2.2
H 1.4 -2.2 -0.1
H 2.7 -1.1 -0.5

21
transition state, 3.1 kcal/mol above the reactant
B -1.0 -1.2 0.7
C -0.3 -0.0 0.1
C -0.8 1.4 0.5
C -0.7 1.6 2.0
C -0.2 -0.2 -1.5
C 0.9 -1.1 -1.7
C 1.8 -0.9 -0.5
O 1.1 -0.1 0.5
H -1.9 -1.1 1.5
H -0.6 -2.3 0.5
H -1.8 1.4 0.2
H -0.2 2.1 -0.1
H 0.3 1.5 2.3
H -1.3 0.9 2.6
H -1.0 2.6 2.2
H 0.0 0.8 -1.9
H -1.2 -0.5 -1.9
H 0.5 -2.2 -1.7
H 1.5 -1.0 -2.6
H 2.1 -1.9 0.0
H 2.7 -0.4 -0.7

21
product, -6.8 kcal/mol relative to the reactant
B -0.5 -1.3 0.9
C -0.5 0.0 -0.0
C -0.8 1.4 0.4
C -0.9 1.7 1.9
C -0.3 -0.2 -1.5
C 0.9 -1.2 -1.6
C 1.7 -0.9 -0.4
O 0.9 -0.4 0.6
H -0.8 -1.1 2.0
H -0.5 -2.3 0.4
H -1.8 1.7 -0.1
H -0.1 2.1 -0.0
H 0.0 1.4 2.4
H -1.7 1.1 2.3
H -1.1 2.7 2.1
H 0.0 0.8 -2.0
H -1.2 -0.5 -2.0
H 0.5 -2.2 -1.6
H 1.4 -1.1 -2.6
H 2.2 -1.8 -0.0
H 2.5 -0.2 -0.6

Changing bonds at start, saddle and product (Å; atoms numbered as listed): B1-O8 2.53, 2.40, 1.64